Calculated reactions, lowest barriers found (gas phase, no zero-point energy; closed-shell steps only; from a machine-learned potential, ±0.5 kcal/mol)

From C[C@@H]1CS[C@@H](Br)O1

| product | barrier (kcal/mol) | reaction energy (kcal/mol) |
|---|---|---|
| CC(Br)CSC=O | 58 | -5 |
| C/C=C/SC(O)Br | 72 | 13 |